Calculated barriers for different R in [R]c1ccc[nH]1 with phosphaethene ([4+2] cycloaddition) (gas phase, no zero-point energy; relative to separate molecules; lowest routes found; from a machine-learned potential, ±0.7 kcal/mol)

R = bromo: Brc1ccc[nH]1.C=P → Br[C@]12C=C[C@H](N1)PC2

barrier, kcal/mol
C=P.OCc1ccc[nH]1 → OC[C@]12C=C[C@H](N1)PC2: 12.3
Brc1ccc[nH]1.C=P → Br[C@]12C=C[C@H](N1)PC2: 11.6
C=P.Sc1ccc[nH]1 → S[C@]12C=C[C@H](N1)PC2: 11.1
C=P.O=C(O)c1ccc[nH]1 → O=C(O)[C@]12C=C[C@H](N1)PC2: 14.2
C=CCc1ccc[nH]1.C=P → C=CC[C@]12C=C[C@H](N1)PC2: 11.2
C=P.CC#Cc1ccc[nH]1 → CC#C[C@]12C=C[C@H](N1)PC2: 13.4
C=Cc1ccc[nH]1.C=P → C=C[C@]12C=C[C@H](N1)PC2: 12.2
C=P.CCc1ccc[nH]1 → CC[C@]12C=C[C@H](N1)PC2: 10.6
C=P.[SiH3]c1ccc[nH]1 → [SiH3][C@]12C=C[C@H](N1)PC2: 11.9
C=P.CC(=O)Oc1ccc[nH]1 → CC(=O)O[C@]12C=C[C@H](N1)PC2: 8.4